Substituent effects on [R]CS with imidazole (addition), computed (electronic energies, gas phase; relative to separate molecules; lowest routes found; ±3 kJ/mol)

R = aminomethyl: NCCS.c1c[nH]cn1 → NCCSC1CNC=N1

| R | barrier (kJ/mol) | reaction energy (kJ/mol) |
|---|---|---|
| H | 215 | -6 |
| aminomethyl | 218 | 3 |
| methoxy | 205 | 0 |
| formyl | 164 | -13 |
| cyclobutyl | 202 | -2 |